Isomers by computed energy, kJ/mol (electronic energies, gas phase; best shapes found; machine-learned potential, ±3 kJ/mol)

CC#C/C(=C\Cl)OCC1=NC1  0
CC#C/C(=C\Cl)OCC1C=N1  3
CC#CC(=O)C(Cl)CC1=CN1  42
CC#C/C(=C\Cl)OCC1=CN1  138